Lowest calculated barriers found (gas phase, no zero-point energy; products apart; from a machine-learned potential)

{"reactant": "C=C(C)C(CC)(CC)PF", "reactions_kj_mol": [{"product": "CCC1(CC)C(C)CP1F", "barrier": 190, "reaction_energy": -46, "error": 3}, {"product": "CC[C@@]1(PF)[C@H](C)C1(C)C", "barrier": 334, "reaction_energy": 14, "error": 9}, {"product": "C=C(C)/C(CC)=P/F.CC", "barrier": 348, "reaction_energy": 46, "error": 9, "type": "loss of ethane"}, {"product": "C=C(C)/C(CC)=P\\F.CC", "barrier": 379, "reaction_energy": 51, "error": 3, "type": "loss of ethane"}]}